Calculated reactions, lowest barriers found (electronic energies, gas phase; relative to separate molecules; products apart, ions in contact; from a machine-learned potential, ±0.03 eV)

reactant: CC/C(=N/O)C(=O)NC
product: CCC(=N/O)/C(O)=N\C
reaction energy: 0.65 eV
barrier: 2.09 eV

reactant: CC/C(=N/O)C(=O)NC
product: CCC#N.CNC(=O)O
reaction energy: -1.56 eV
barrier: 2.55 eV

reactant: CC/C(=N/O)C(=O)NC
product: C/C=C(/NO)C(=O)NC
reaction energy: 0.56 eV
barrier: 2.90 eV

reactant: CC/C(=N/O)C(=O)NC
product: CCC(N=O)C(=O)NC
reaction energy: 0.77 eV
barrier: 3.30 eV

reactant: CSN=C=C(C)O
product: C=S.CC(O)C#N
reaction energy: -0.33 eV
barrier: 0.96 eV

reactant: CSN=C=C(C)O
product: CS/N=C/C(C)=O
reaction energy: -1.17 eV
barrier: 1.72 eV

reactant: CSN=C=C(C)O
product: C=C(O)/C=N/SC
reaction energy: -0.65 eV
barrier: 2.72 eV

reactant: C/N=C/CC=S.C[C@@H]1CN[C@H]1N
product: C/N=C/C=C/[S-].C[C@@H]1C[NH2+][C@H]1N
reaction energy: -0.24 eV
barrier: 0.52 eV

reactant: C/N=C/CC=S.C[C@@H]1CN[C@H]1N
product: CC(C=N)CN.CN/C=C\C=S
reaction energy: -0.90 eV
barrier: 2.04 eV